Isomers, calculated energies in kcal/mol (gas phase, electronic energies; best shapes found; from a machine-learned potential, ±0.6 kcal/mol)

| isomer | energy |
|---|---|
| N#CC(=O)C1CCNC1 | 0 |
| ON=C=C=C1CCNC1 | 73 |
| ON=C=C1[C@H]2CNC[C@@H]12 | 78 |
| O=NC#CC1CCNC1 | 88 |
| C=NCC(C)C#CN=O | 98 |

---

| isomer | energy |
|---|---|
| C=C/C(Br)=C(/C)C(=O)Br | 0 |
| C=C1C(Br)=C(C)C1(O)Br | 18 |
| CC1=C(Br)C1(C)C(=O)Br | 27 |
| C=C=C(Br)/C(C)=C(\O)Br | 31 |

---

| isomer | energy |
|---|---|
| NC(=O)C(O)C(O)O | 0 |
| N=C(O)C(O)C(O)O | 15 |
| N[C@@]1(O)O[C@@H](O)[C@H]1O | 27 |
| N/C(O)=C(\O)C(O)O | 28 |

---

| isomer | energy |
|---|---|
| N#C[C@@]12C[C@]1(N)CSC2=O | 0 |
| N#CC1C(=O)NC12CSC2 | 8 |
| N#CC(=C=O)C1(N)CSC1 | 23 |
| N=C1NC2(CSC2)C1=C=O | 38 |

---

| isomer | energy |
|---|---|
| CCB1C(F)=C(C=S)OC1C | 0 |
| CCB(C)S/C=C1/OC=C1F | 21 |
| CCB1[C@@H](C)OC2=CS[C@@]12F | 29 |
| CC[B-]1(C)C=[O+]C2=CSC21F | 48 |

---

| isomer | energy |
|---|---|
| O=C(Cl)SC(=O)C1CC1 | 0 |
| O=C(OC(=S)Cl)C1CC1 | 11 |
| OC(OC(=S)Cl)=C1CC1 | 43 |
| SC1(Cl)OC(=C2CC2)O1 | 56 |